Easiest reactions found, calculated (electronic energies, gas phase; reactants and products apart; from a machine-learned potential)

# C#CC1COC1.CC=C=CCCl

| product | barrier (kJ/mol) | reaction energy (kJ/mol) |
|---|---|---|
| CC(C#CCCl)/C=C/C1COC1 | 135 ± 4 | -149 ± 4 |
| C=C(C(C)C#CCCl)C1COC1 | 148 ± 4 | -146 ± 4 |

---

# O=NOC1OOC1=O

| product | barrier (kJ/mol) | reaction energy (kJ/mol) |
|---|---|---|
| O=CC(=O)OON=O | 92 ± 3 | -28 ± 2 |
| O=C=O.O=CON=O | 106 ± 10 | -386 ± 2 |
| O=COOC(=O)N=O | 135 ± 2 | -59 ± 2 |
| N=O.O=C1OOC1=O | 137 ± 2 | 6 ± 2 |
| O=COON=O.[C-]#[O+] | 175 ± 2 | -48 ± 2 |